Easiest reactions found, calculated (gas phase, no zero-point energy; reactants and products apart; closed-shell steps only)

reactant: COC(C)(CN)CCl
product: C/C(=C/N)CCl.CO
barrier: 286 ± 2 kJ/mol
reaction energy: 51 ± 2 kJ/mol

reactant: COC(C)(CN)CCl
product: C/C(=C/Cl)CN.CO
barrier: 287 ± 2 kJ/mol
reaction energy: 74 ± 2 kJ/mol

reactant: COC(C)(CN)CCl
product: C=C(CN)CCl.CO
barrier: 300 ± 2 kJ/mol
reaction energy: 77 ± 2 kJ/mol

reactant: CCCC(O)NP
product: CCCC=O.NP
barrier: 189 ± 2 kJ/mol
reaction energy: 50 ± 2 kJ/mol

reactant: CCCC(O)NP
product: CCC/C=N/P.O
barrier: 238 ± 2 kJ/mol
reaction energy: 55 ± 2 kJ/mol

reactant: CCCC(O)NP
product: CC/C=C/NP.O
barrier: 247 ± 2 kJ/mol
reaction energy: 54 ± 2 kJ/mol

reactant: CCCC(O)NP
product: CC/C=C/O.NP
barrier: 341 ± 2 kJ/mol
reaction energy: 86 ± 2 kJ/mol

reactant: CCCC(O)NP
product: CCC.O=CNP
barrier: 345 ± 2 kJ/mol
reaction energy: -4 ± 2 kJ/mol

reactant: CCCC(O)NP
product: CCC.O/C=N/P
barrier: 398 ± 2 kJ/mol
reaction energy: 47 ± 2 kJ/mol

reactant: C=NC12NCN1N2
product: C=N[C-]1NCN=[NH+]1
barrier: 85 ± 2 kJ/mol
reaction energy: -86 ± 2 kJ/mol

reactant: C=NC12NCN1N2
product: C=N[C-]1NC[N+]1=N
barrier: 169 ± 9 kJ/mol
reaction energy: 6 ± 2 kJ/mol

reactant: C=NC12NCN1N2
product: C=NC1=NN1CN
barrier: 222 ± 2 kJ/mol
reaction energy: -1 ± 2 kJ/mol

reactant: CC/C(O)=C/O.OC[SiH]1CC1
product: CC/C(O)=C/O[Si]1(CO)CC1.[H][H]
barrier: 146 ± 3 kJ/mol
reaction energy: -73 ± 3 kJ/mol

reactant: CC/C(O)=C/O.OC[SiH]1CC1
product: CC/C(O)=C/CC[SiH](O)CO
barrier: 181 ± 3 kJ/mol
reaction energy: -323 ± 3 kJ/mol

reactant: C[C@H]1[C@@H](CO)C=CC[C@@H]1Cl
product: C=O.C[C@H]1C=CCC[C@@H]1Cl
barrier: 199 ± 3 kJ/mol
reaction energy: 79 ± 3 kJ/mol

reactant: C[C@H]1[C@@H](CO)C=CC[C@@H]1Cl
product: C[C@@H]1C=CC=C[C@@H]1CO.Cl
barrier: 221 ± 3 kJ/mol
reaction energy: 78 ± 3 kJ/mol

reactant: C[C@H]1[C@@H](CO)C=CC[C@@H]1Cl
product: CC1=CCC=CC1CO.Cl
barrier: 249 ± 3 kJ/mol
reaction energy: 66 ± 3 kJ/mol

reactant: C[C@H]1[C@@H](CO)C=CC[C@@H]1Cl
product: C=C1C=CC[C@H](Cl)[C@H]1C.O
barrier: 289 ± 3 kJ/mol
reaction energy: 28 ± 3 kJ/mol

reactant: C[C@H]1[C@@H](CO)C=CC[C@@H]1Cl
product: C[C@H]1[C@H]2CO[C@H]2CC[C@@H]1Cl
barrier: 301 ± 3 kJ/mol
reaction energy: 45 ± 3 kJ/mol

reactant: C[C@H]1[C@@H](CO)C=CC[C@@H]1Cl
product: C[C@H]1[C@H]2CO[C@H](C2)C[C@@H]1Cl
barrier: 330 ± 3 kJ/mol
reaction energy: -36 ± 3 kJ/mol

reactant: C[C@H]1[C@@H](CO)C=CC[C@@H]1Cl
product: C=O.C[C@H]1CC=CC[C@@H]1Cl
barrier: 382 ± 3 kJ/mol
reaction energy: 79 ± 3 kJ/mol

reactant: C[C@@H]1CN=C(N)[C@@H](C)O1
product: C[C@@H]1CNC(=N)[C@@H](C)O1
barrier: 198 ± 3 kJ/mol
reaction energy: 7 ± 3 kJ/mol

reactant: C[C@@H]1CN=C(N)[C@@H](C)O1
product: C/C=C/N=C(/N)C(C)O
barrier: 322 ± 3 kJ/mol
reaction energy: 42 ± 3 kJ/mol

reactant: C[C@@H]1CN=C(N)[C@@H](C)O1
product: CC1=C([NH3+])[N-]CC(C)O1
barrier: 333 ± 3 kJ/mol
reaction energy: 238 ± 3 kJ/mol

reactant: C[C@@H]1CN=C(N)[C@@H](C)O1
product: C[C@@H]1CN[C@@]2(N)C[C@H]2O1
barrier: 403 ± 3 kJ/mol
reaction energy: 119 ± 3 kJ/mol

reactant: C[C@@H]1CN=C(N)[C@@H](C)O1
product: CCOC(C)CN=C=N
barrier: 423 ± 3 kJ/mol
reaction energy: 85 ± 3 kJ/mol

reactant: CC(N)SCO
product: C=O.CC(N)S
barrier: 235 ± 2 kJ/mol
reaction energy: 87 ± 2 kJ/mol

reactant: CC(N)SCO
product: C=CSCO.N
barrier: 308 ± 2 kJ/mol
reaction energy: 83 ± 2 kJ/mol

reactant: CO/C(=C\Br)NC(C)=C=O
product: CO/C(=C\Br)[NH+]=C=C(C)[O-]
barrier: 201 ± 3 kJ/mol
reaction energy: 94 ± 3 kJ/mol

reactant: CO/C(=C\Br)NC(C)=C=O
product: CO/C(CBr)=N\C(C)=C=O
barrier: 206 ± 3 kJ/mol
reaction energy: -63 ± 3 kJ/mol

reactant: CO/C(=C\Br)NC(C)=C=O
product: C[OH+]/C(=C\Br)[N-]C(C)=C=O
barrier: 235 ± 3 kJ/mol
reaction energy: 226 ± 3 kJ/mol

reactant: CO/C(=C\Br)NC(C)=C=O
product: CC(=C=O)NC(=O)C(C)Br
barrier: 267 ± 3 kJ/mol
reaction energy: -175 ± 3 kJ/mol

reactant: C=C/C(P)=C/O.C=CON(C)S
product: CN(S)O[C@@H]1CCC=C(P)[C@H]1O
barrier: 113 ± 4 kJ/mol
reaction energy: -168 ± 4 kJ/mol

reactant: C/N=C/B(C)C.O=C1CC12CC2
product: C=N[C@@H](B(C)C)[C@]1(O)CC12CC2
barrier: 137 ± 4 kJ/mol
reaction energy: -110 ± 4 kJ/mol

reactant: C=C(O)/C(=N/S)C(O)O[SiH3]
product: C=C(O)/C(C=O)=N/S.O[SiH3]
barrier: 209 ± 3 kJ/mol
reaction energy: 55 ± 3 kJ/mol

reactant: C=C(O)/C(=N/S)C(O)O[SiH3]
product: C/C(O)=C1/C(O)O[SiH2]N1S
barrier: 219 ± 3 kJ/mol
reaction energy: -119 ± 3 kJ/mol

reactant: C=C(O)/C(=N/S)C(O)O[SiH3]
product: C/C(O)=C(/N=[SH+])C(O)O[SiH2-]
barrier: 248 ± 9 kJ/mol
reaction energy: 187 ± 9 kJ/mol

reactant: CN1NC1O.OC#COC=S
product: CN1C(O)[NH+]1C([S-])OC#CO
barrier: 60 ± 3 kJ/mol
reaction energy: 42 ± 3 kJ/mol

reactant: CN1NC1O.OC#COC=S
product: CN1N[C@@H]1O[C@H](O)[C]OC=S
barrier: 228 ± 3 kJ/mol
reaction energy: 16 ± 3 kJ/mol